Substituent effects on [R]CC=O with phosphine (addition), computed (gas phase, electronic energies; relative to separate molecules; lowest routes found; ±0.5 kcal/mol)

R = methoxymethyl: COCCC=O.P → COCCC(O)P

| R | barrier (kcal/mol) | reaction energy (kcal/mol) |
|---|---|---|
| fluoro | 40 | -16 |
| chloro | 40 | -16 |
| chloromethyl | 42 | -13 |
| methoxymethyl | 44 | -12 |
| amino | 44 | -14 |
| H | 44 | -12 |
| tert-butyl | 44 | -11 |
| difluoromethyl | 44 | -12 |
| cyclopropyl | 45 | -12 |